Isomers, calculated energies in kJ/mol (gas phase, no zero-point energy; best shapes found)

| isomer | energy |
|---|---|
| NC1=C2C(=O)NCC2O1 | 0 |
| N=C1OC(CN)C1=C=O | 42 ± 3 |
| N=C1OC2CNC(O)=C12 | 50 ± 3 |
| N#COC(C#CO)CN | 181 ± 3 |

| isomer | energy |
|---|---|
| CC(=N)O[C@@H]1N=C(C)O[C@@H]1C | 0 |
| CC(=N)OC1CCOC(C)=N1 | 16 ± 3 |
| C=CC(NC(C)=O)OC(C)=N | 18 ± 3 |

| isomer | energy |
|---|---|
| CC(C)(C#CP)C(N)=O | 0 |
| CC(C#CP)CC(N)=O | 6 ± 3 |
| CC(=C=CP)CC(=N)O | 61 ± 3 |
| C[C@@]1(C#CP)C[C@@]1(N)O | 144 ± 3 |
| C[C@@]1(C#CP)C[C@@]1([NH3+])[O-] | 260 ± 3 |

| isomer | energy |
|---|---|
| CC/C=C/C#[NH+] | 0 |
| [NH+]#CCC1CC1 | 48 ± 2 |
| C=C1[CH+]CCN1 | 49 ± 9 |
| C=C=[NH+]CC=C | 79 ± 2 |